Calculated reactions, lowest barriers found (gas phase, no zero-point energy; reactants and products apart; closed-shell steps only)

Reactions of C=C(C)[C@H]1NC(=O)[C@@H]1CC#N

| product | barrier (kcal/mol) | reaction energy (kcal/mol) | kind |
|---|---|---|---|
| C=C(C)/C=C/CC#N.N=C=O | 47 ± 1 | 8 ± 1 | retro-[2+2] cycloaddition |
| CC(C)=CNC(=O)/C=C\C#N | 57 ± 1 | -3 ± 1 |  |
| C=C(C)[C@H]1N=C(O)[C@@H]1CC#N | 66 ± 1 | 16 ± 1 | [1,3] hydrogen shift |

---

Reactions of CO[C@H]1NC(=O)[C@@H]1S(C)(=O)=O

| product | barrier (kcal/mol) | reaction energy (kcal/mol) | kind |
|---|---|---|---|
| CO/C=C/S(C)(=O)=O.N=C=O | 42 ± 1 | 10 ± 1 | retro-[2+2] cycloaddition |
| CO/C=[NH+]\C(=O)C=S(C)(=O)[O-] | 45 ± 1 | 23 ± 1 | ring opening |
| COC=N.CS(=O)(=O)C=C=O | 53 ± 1 | 27 ± 1 | retro-[2+2] cycloaddition |
| COC(C=S(C)(=O)O)N=C=O | 60 ± 1 | 40 ± 1 |  |
| COC1NC(=O)C1=S(C)(=O)O | 66 ± 1 | 43 ± 1 | [1,3] hydrogen shift |

---

Reactions of CCC1=C(O)C1C=O

| product | barrier (kcal/mol) | reaction energy (kcal/mol) | kind |
|---|---|---|---|
| CCC(=C=O)/C=C/O | 28 ± 1 | -26 ± 1 |  |
| CC=C=C(O)/C=C\O | 33 ± 1 | -13 ± 1 |  |
| C/C=C1/[C@H]2[C@@H](O)[C@@]12O | 58 ± 1 | 14 ± 1 |  |
| CCC(=C=O)CC=O | 58 ± 1 | -33 ± 1 |  |
| CCC1=C(O)C/1=C\O | 76 ± 1 | 17 ± 1 | [1,3] hydrogen shift |

---

Reactions of C=C1[C@H]2CP(C)[C@@H]1CN2

| product | barrier (kcal/mol) | reaction energy (kcal/mol) | kind |
|---|---|---|---|
| C=C1C=CP(C)C1CN | 63 ± 1 | 1 ± 1 |  |
| C=NC1CP(C)C=C1C | 64 ± 1 | 3 ± 1 |  |
| C/P=C/C1NCC=C1C | 71 ± 2 | 14 ± 1 |  |
| C=CC1CN=CCP1C | 84 ± 1 | 5 ± 1 |  |
| CP1C[C@H]2N3C[C@@H]1[C@@]23C | 86 ± 1 | 20 ± 1 |  |

---

Reactions of O=C1N[C@H](c2cccs2)[C@H]1C1CC1

| product | barrier (kcal/mol) | reaction energy (kcal/mol) | kind |
|---|---|---|---|
| OC1=N[C@H](c2cccs2)[C@H]1C1CC1 | 64 ± 1 | 16 ± 1 | [1,3] hydrogen shift |
| O=C1N=CC1C1CC1.c1ccsc1 | 88 ± 2 | 38 ± 1 |  |
| O=CN1[C@H](c2cccs2)[C@H]1C1CC1 | 99 ± 2 | 22 ± 1 |  |
| O=C(CC1CC1)/N=C\c1cccs1 | 118 ± 1 | 4 ± 1 |  |

---

Reactions of COC(O)F

| product | barrier (kcal/mol) | reaction energy (kcal/mol) | kind |
|---|---|---|---|
| COC=O.F | 33 ± 1 | 0 ± 1 | loss of hydrogen fluoride |
| CO.O=CF | 45 ± 1 | 11 ± 1 | loss of methanol |
| CF.O=CO | 76 ± 1 | 4 ± 1 | loss of fluoromethane |
| COC(=O)F.[H][H] | 85 ± 1 | 12 ± 1 | loss of hydrogen |

---

Reactions of C[C@]12C[C@H](O1)[C@H](Cl)OC2=S

| product | barrier (kcal/mol) | reaction energy (kcal/mol) | kind |
|---|---|---|---|
| C=C(C)C(=S)OC(Cl)C=O | 54 ± 2 | 0 ± 1 |  |
| C=CC(Cl)OC(=S)C(C)=O | 62 ± 1 | -1 ± 1 |  |
| CC1=C2O[C@@H](Cl)[C@H](C1)OS2 | 79 ± 2 | 45 ± 1 | [1,3] shift of a group |
| C[C@@]12CC[C@@](Cl)(OC1=S)O2 | 82 ± 1 | -25 ± 1 |  |
| CC1=C[C@H](O)[C@H](Cl)OC1=S | 86 ± 1 | -16 ± 1 |  |

---

Reactions of C=NCOCC.ON1[C]C=CC1

| product | barrier (kcal/mol) | reaction energy (kcal/mol) | kind |
|---|---|---|---|
| C=NCOCC.[O-][N+]1=CC=CC1 | 12 ± 1 | -31 ± 1 | hydrogen shift, carried by another molecule |

---

Reactions of C/C=C1\PC(C)C(=O)S1

| product | barrier (kcal/mol) | reaction energy (kcal/mol) | kind |
|---|---|---|---|
| C=CC(=O)SC(=P)CC | 63 ± 1 | 27 ± 1 |  |
| C/C=C1\[P-]C(C)C(=O)[SH+]1 | 65 ± 1 | 58 ± 1 | hydrogen shift |

---

Reactions of CN(C)C1CC(=O)N1

| product | barrier (kcal/mol) | reaction energy (kcal/mol) | kind |
|---|---|---|---|
| C=C=O.CN(C)C=N | 41 ± 1 | 24 ± 1 | retro-[2+2] cycloaddition |
| C[NH+](C)C1CC([O-])=N1 | 50 ± 1 | 33 ± 1 | [1,3] hydrogen shift |
| CN(C)C(=O)CC=N | 63 ± 1 | -5 ± 1 |  |
| CN(C)C1CC(O)=N1 | 63 ± 1 | 16 ± 1 | [1,3] hydrogen shift |
| CN(C)C(=N)CC=O | 83 ± 1 | 2 ± 1 |  |
| CC(N=C=O)N(C)C | 101 ± 1 | -9 ± 1 |  |

---

Reactions of CC(C)OCC(=S)CN

| product | barrier (kcal/mol) | reaction energy (kcal/mol) | kind |
|---|---|---|---|
| C=C(S)CN.CC(C)=O | 43 ± 1 | 1 ± 1 | loss of acetone |
| CC(C)O/C=C(/S)CN | 57 ± 1 | -1 ± 1 | [1,3] hydrogen shift |
| CC(C)NCC(=S)CO | 83 ± 1 | -1 ± 1 |  |
| COC(C)C.S=C1CN1 | 99 ± 1 | 40 ± 1 |  |

---

Reactions of C/C=C(\O)C(=O)OP

| product | barrier (kcal/mol) | reaction energy (kcal/mol) | kind |
|---|---|---|---|
| CC([PH2]=O)C(O)=C=O | 47 ± 1 | 18 ± 1 | [2,3] sigmatropic shift |
| C[C@H]1C(=O)[C@]1(O)OP | 58 ± 1 | 50 ± 1 |  |
| C[C@H]1POC(=O)[C@H]1O | 61 ± 2 | -14 ± 1 |  |
| CCC(=O)C(=O)OP | 76 ± 1 | 0 ± 1 | [1,3] hydrogen shift |